Calculated reactions and barriers (electronic energies, gas phase; reactants and products apart; machine-learned potential, ±3 kJ/mol)

CC/[CH:1]=C/C(OC)=[O:2].[SiH4:3] → CC[CH2:1]/C=C(/OC)[O:2][SiH3:3] (addition): broken Si3–H4; formed C1–H4, O2–Si3; activation energy 141 kJ/mol, reaction energy -102 kJ/mol

CC/C=C/[C:1](OC)=[O:2].[SiH4:3] → CC/C=C/[CH:1](OC)[O:2][SiH3:3] (addition): broken Si3–H4; formed C1–H4, O2–Si3; activation energy 168 kJ/mol, reaction energy -84 kJ/mol

CC/C=C/[C:1](=O)[O:2]C.[SiH4:3] → CC/C=C/[CH:1]=O.C[O:2][SiH3:3] (exchange): broken C1–O2, Si3–H4; formed C1–H4, O2–Si3; activation energy 199 kJ/mol, reaction energy -50 kJ/mol

CC/[CH:1]=C/C(OC)=[O:2].[SiH4:3] → CC[CH:1](/C=C(/OC)[OH:2])[SiH3:3] (addition): broken Si3–H4; formed C1–Si3, O2–H4; activation energy 199 kJ/mol, reaction energy 0 kJ/mol

CC/[CH:1]=C/C(OC)=[O:2].[SiH4:3] → CC[CH2:1]/C=C(\OC)[O:2][SiH3:3] (addition): broken Si3–H4; formed C1–H4, O2–Si3; activation energy 254 kJ/mol, reaction energy -89 kJ/mol